Calculated reaction energies (gas phase, electronic energies; products apart, ions in contact)

reaction, reaction energy (kcal/mol)
COC(Br)=C=C=O >> COC#CC(=O)Br  6.5 ± 0.5
COC(Br)=C=C=O >> CC(=C=O)C(=O)Br  -43.3 ± 0.5
COC(Br)=C=C=O >> C=O.O=CC#CBr  28.9 ± 0.5
CCC(Br)(CPN)OBr >> Br.CCC(=O)CP(N)Br  -57.5 ± 0.7
CCC(Br)(CPN)OBr >> Br.CC/C(=C/PN)OBr  19.1 ± 0.7
CCC(Br)(CPN)OBr >> Br.C/C=C(/CPN)OBr  19.3 ± 0.7
CCC(Br)(CPN)OBr >> C=[PH]=[NH2+].CCC(=O)Br.[Br-]  32.7 ± 2.1
CCC(Br)(CPN)OBr >> C=C(Br)CC.N=P.OBr  52.1 ± 0.7
CC(=C(O)O)C(C)(C)C >> CC(=C=O)C(C)(C)C.O  7.7 ± 0.4
CC(=C(O)O)C(C)(C)C >> CC(C(=O)O)C(C)(C)C  -29.2 ± 0.4